Lowest calculated barriers found (gas phase, no zero-point energy; products apart; closed-shell steps only)

# CC1=NC1(C)O
- CC(=N)C(C)=O: ΔE = -29.3 ± 0.4 kcal/mol, activation energy 29.6 ± 2.0 kcal/mol
- C[C]/N=C(/C)O: ΔE = 16.7 ± 0.4 kcal/mol, activation energy 37.9 ± 0.4 kcal/mol  (ring opening)
- C/C=N/C(C)=O: ΔE = -30.1 ± 0.4 kcal/mol, activation energy 42.5 ± 0.5 kcal/mol
- C=C(O)C(C)=N: ΔE = -24.1 ± 0.4 kcal/mol, activation energy 48.9 ± 2.0 kcal/mol
- C=C1N=C1C.O: ΔE = 26.6 ± 0.4 kcal/mol, activation energy 68.7 ± 0.4 kcal/mol  (loss of water)


# CC(O)C/C(F)=C\O
- C=C(F)CO.CC=O: ΔE = 18.3 ± 0.6 kcal/mol, activation energy 49.3 ± 0.6 kcal/mol  (loss of acetaldehyde)
- C[C@H](O)C[C@@H](F)C=O: ΔE = -6.2 ± 0.6 kcal/mol, activation energy 68.0 ± 0.6 kcal/mol  ([1,3] hydrogen shift)
- CC(O)C=C=CO.F: ΔE = 28.3 ± 0.6 kcal/mol, activation energy 75.6 ± 0.6 kcal/mol  (loss of hydrogen fluoride)
- C=CC/C(F)=C\O.O: ΔE = 18.9 ± 0.6 kcal/mol, activation energy 75.9 ± 0.6 kcal/mol  (loss of water)
- C[C@H]1C[C@@H](F)[C@@H](O)O1: ΔE = -12.8 ± 0.6 kcal/mol, activation energy 82.4 ± 0.6 kcal/mol
- C.O=CC/C(F)=C\O: ΔE = 15.3 ± 0.6 kcal/mol, activation energy 87.9 ± 0.6 kcal/mol  (loss of methane)


# C[C@H]1CCS[C@@H](N)[C@H]1N
- C[C@@H](CCS)[C@H](N)C=N: ΔE = 20.2 ± 0.6 kcal/mol, activation energy 53.0 ± 0.6 kcal/mol
- CC(CN)CCSC=N: ΔE = 18.7 ± 0.6 kcal/mol, activation energy 103.7 ± 0.6 kcal/mol


# NC1=COC(=O)C(N)C1
- C=C(N)COC(=O)C=N: ΔE = 12.0 ± 0.6 kcal/mol, activation energy 62.5 ± 0.6 kcal/mol
- C=C(N)C=O.NC=C=O: ΔE = 44.0 ± 0.6 kcal/mol, activation energy 76.3 ± 0.6 kcal/mol  (retro-[4+2] cycloaddition)
- NC(=C=O)C/C(N)=C\O: ΔE = 34.2 ± 0.6 kcal/mol, activation energy 76.4 ± 0.7 kcal/mol
- N/C(C=O)=C/C(N)C=O: ΔE = 18.4 ± 0.6 kcal/mol, activation energy 79.8 ± 0.7 kcal/mol
- N=C1C[C@H](N)[C@]2(O)O[C@H]12: ΔE = 22.3 ± 0.6 kcal/mol, activation energy 93.2 ± 0.7 kcal/mol
- C/C(N)=C\OC(=O)C=N: ΔE = 12.7 ± 0.7 kcal/mol, activation energy 111.0 ± 0.6 kcal/mol